Computed reactions, easiest found (electronic energies, gas phase; reactants and products apart; closed-shell steps only; machine-learned potential)

# C#CC(S)C=N

| product | reaction energy (eV) | barrier (eV) |
|---|---|---|
| C#N.C=C=CS | 0.28 ± 0.02 | 1.83 ± 0.02 |
| C=C1SC1C=N | -0.56 ± 0.02 | 2.66 ± 0.02 |
| N=CC=C=CS | -0.27 ± 0.02 | 2.77 ± 0.02 |
| C#CC=S.C=N | 1.13 ± 0.02 | 2.83 ± 0.09 |
| C=C1N=CC1S | -0.26 ± 0.02 | 3.91 ± 0.02 |

# C1=NN[SiH2]C1.NC#CCON

| product | reaction energy (eV) | barrier (eV) |
|---|---|---|
| N=C=C(CON)C1C[SiH2]NN1 | -1.06 ± 0.03 | 0.96 ± 0.03 |
| N=C=C(CON)N1CC[SiH2]N1 | -0.59 ± 0.03 | 1.77 ± 0.03 |
| NOC/C=C(/N)N1N=CC[SiH2]1 | -1.86 ± 0.03 | 3.30 ± 0.04 |

# O=C1OC[SiH2]1.O=CC=C=S

| product | reaction energy (eV) | barrier (eV) |
|---|---|---|
| O=C1OC[SiH]1O/C=C\C=S | -2.00 ± 0.03 | 0.60 ± 0.03 |
| O=C1OC[SiH2]OC1C=C=S | -2.01 ± 0.03 | 0.67 ± 0.03 |
| O=CC1[SiH2]COC(=O)C1=S | -1.59 ± 0.03 | 1.00 ± 0.03 |
| O=CC#CSC1(O)OC[SiH2]1 | 0.85 ± 0.03 | 1.25 ± 0.03 |

# COC=C=C(O)CSS

| product | reaction energy (eV) | barrier (eV) |
|---|---|---|
| CO/C=C/C1(O)CS1=S | 0.03 ± 0.03 | 0.74 ± 0.03 |
| C#CC(=O)CSS.CO | 0.59 ± 0.03 | 1.97 ± 0.03 |
| C#CC(O)CSS.C=O | 0.84 ± 0.03 | 2.45 ± 0.03 |

# CC12CC=NN1C2

| product | reaction energy (eV) | barrier (eV) |
|---|---|---|
| CC1C=CN=NC1 | -0.17 ± 0.02 | 1.96 ± 0.02 |
| CC1=CCN=NC1 | -0.29 ± 0.02 | 2.00 ± 0.02 |
| CC1=CN=NCC1 | -0.30 ± 0.02 | 2.12 ± 0.02 |
| CC12C[C]NN1C2 | 1.41 ± 0.02 | 3.30 ± 0.02 |

# C=COC([SiH3])OC

| product | reaction energy (eV) | barrier (eV) |
|---|---|---|
| COC1OCC[SiH2]1 | -1.06 ± 0.02 | 2.13 ± 0.02 |
| CC=O.COC=[SiH2] | 1.02 ± 0.02 | 2.24 ± 0.03 |
| C=CO.COC=[SiH2] | 1.42 ± 0.02 | 2.86 ± 0.02 |

# C/C=C(/N)NC.N#CC(N)=S

| product | reaction energy (eV) | barrier (eV) |
|---|---|---|
| C/N=C(/N)C(C)C(=N)C(N)=S | -1.10 ± 0.03 | 0.84 ± 0.03 |
| C=C[C@](N)(NC)[C@@](N)(S)C#N | -0.09 ± 0.03 | 1.26 ± 0.03 |

# C[C@H](Br)[C@](C)(Cl)N(C)N=C=O

| product | reaction energy (eV) | barrier (eV) |
|---|---|---|
| C/C(Br)=C(\C)N(C)N=C=O.Cl | 0.98 ± 0.03 | 1.46 ± 0.03 |
| Br.C=CC(C)(Cl)N(C)N=C=O | 1.12 ± 0.03 | 2.66 ± 0.03 |
| C=N[C@@](C)(Cl)[C@H](C)Br.N=C=O | -0.66 ± 0.03 | 2.81 ± 0.09 |
| C/C(Cl)=C(/C)Br.C/N=N/C=O | 1.40 ± 0.03 | 3.05 ± 0.03 |
| C/N=N/C=O.C=C(Cl)C(C)Br | 1.48 ± 0.03 | 3.06 ± 0.04 |